Calculated reactions (electronic energies, gas phase; products apart; machine-learned potential, ±2 kJ/mol)

reactant: C[NH:1][CH2:2][CH:3](C)C#[C:4]Br
product: C[CH:3]=C=[CH:4]Br.C[N:1]=[CH2:2]
bonds: broken N1-H5, C2-C3; formed C4-H5
barrier: 191 kJ/mol
reaction energy: 58 kJ/mol

reactant: CNC[CH:1]([CH3:2])[C:3]#CBr
product: BrC#[CH:3].CNC[CH:1]=[CH2:2]
bonds: broken C1-C3, C2-H4; formed C3-H4
barrier: 448 kJ/mol
reaction energy: 125 kJ/mol